C=C(C)/C=C/CCl with 6 partners: lowest computed barriers found (electronic energies, gas phase; relative to separate molecules; machine-learned potential, ±0.8 kcal/mol)

N,N-dimethylvinylamine: CC1=C[C@@H](CCl)[C@@H](N(C)C)CC1, barrier 22.2 kcal/mol, ΔE -37.0 kcal/mol
formic acid: CC(C)=CC(CCl)OC=O, barrier 36.4 kcal/mol, ΔE -12.4 kcal/mol
1,3-butadiene: C=C[C@@H]1CC(C)=C[C@H](CCl)C1, barrier 21.7 kcal/mol, ΔE -40.7 kcal/mol
phosphoric acid: CC(C)(/C=C/CCl)OP(=O)(O)O, barrier 25.1 kcal/mol, ΔE -12.4 kcal/mol
dimethylborane: CB(C)C(C)(C)/C=C/CCl, barrier 8.8 kcal/mol, ΔE -27.1 kcal/mol
hydrogen cyanide: CC1=CC(CCl)N=CC1, barrier 26.8 kcal/mol, ΔE -25.4 kcal/mol